Computed reactant, transition state and product (gas phase, electronic energies; from a machine-learned potential, ±0.6 kcal/mol)

CCC(NO)OCF → CC/C=N\O.OCF

18
reactant, positions in Å
C -1.33 1.59 0.85
C 0.01 0.91 1.07
C 0.15 -0.36 0.26
N 1.32 -1.12 0.64
O 2.49 -0.33 0.40
O 0.14 0.01 -1.12
C -0.44 -0.91 -1.95
F 0.33 -2.07 -2.03
H -2.15 0.93 1.11
H -1.41 2.49 1.46
H -1.44 1.89 -0.19
H 0.83 1.58 0.81
H 0.13 0.64 2.12
H -0.69 -1.03 0.45
H 1.41 -1.89 -0.01
H 2.92 -0.33 1.26
H -1.42 -1.23 -1.59
H -0.49 -0.48 -2.94

18
transition state, 48 kcal/mol above the reactant
C -1.63 0.95 1.29
C -0.12 0.77 1.40
C 0.35 -0.35 0.56
N 1.60 -0.71 0.47
O 2.54 0.17 1.00
O 0.70 -0.20 -1.73
C -0.26 -0.61 -2.53
F -1.20 -1.49 -1.79
H -2.15 0.07 1.66
H -1.95 1.81 1.88
H -1.92 1.11 0.26
H 0.42 1.67 1.08
H 0.20 0.59 2.43
H -0.33 -1.00 0.04
H 1.78 -1.03 -0.50
H 3.24 -0.40 1.32
H -0.93 0.18 -2.89
H 0.06 -1.25 -3.35

18
product, -3 kcal/mol relative to the reactant
C -1.99 0.99 1.68
C -0.47 1.06 1.62
C 0.08 0.14 0.57
N 1.30 0.11 0.18
O 2.09 1.05 0.85
O 1.63 -1.87 -1.85
C 0.54 -1.55 -2.62
F -0.64 -1.88 -1.96
H -2.32 -0.03 1.88
H -2.37 1.63 2.47
H -2.43 1.30 0.74
H -0.13 2.07 1.41
H -0.03 0.78 2.58
H -0.55 -0.58 0.07
H 1.69 -1.21 -1.14
H 2.96 0.91 0.47
H 0.47 -0.49 -2.83
H 0.57 -2.14 -3.52

Changing bonds at start, saddle and product (Å; atoms numbered as listed): C3–O6 1.43, 2.33, 3.51; N4–H15 1.01, 1.04, 1.90; O6–H15 2.54, 1.84, 0.97


C=CSC(C)CF → C=CCF.CC=S

16
reactant, positions in Å
C 1.97 0.46 2.36
C 0.86 -0.01 1.78
S -0.25 1.01 0.88
C -0.74 -0.17 -0.41
C 0.38 -0.45 -1.40
C -1.95 0.42 -1.09
F -2.42 -0.46 -2.05
H 2.28 1.48 2.23
H 2.56 -0.18 2.99
H 0.55 -1.04 1.91
H -1.04 -1.09 0.09
H 0.05 -1.16 -2.16
H 1.25 -0.86 -0.89
H 0.69 0.48 -1.89
H -1.70 1.36 -1.58
H -2.76 0.59 -0.37

16
transition state, 47 kcal/mol above the reactant
C 1.65 0.10 1.27
C 0.52 -0.22 2.05
S -0.94 0.45 1.66
C -0.94 -0.33 -0.58
C 0.36 -0.66 -0.99
C -1.57 0.93 -1.11
F -1.98 0.71 -2.42
H 1.74 1.13 0.93
H 2.59 -0.40 1.49
H 0.55 -1.11 2.68
H -1.61 -1.13 -0.31
H 0.63 -1.70 -1.06
H 1.19 -0.38 0.14
H 0.85 0.01 -1.70
H -0.85 1.75 -1.11
H -2.45 1.21 -0.54

16
product, 20 kcal/mol relative to the reactant
C 1.62 0.44 1.65
C 0.33 0.03 2.26
S -1.01 0.92 2.35
C -0.97 -0.70 -1.29
C 0.30 -1.01 -1.51
C -1.51 0.68 -1.42
F -2.52 0.72 -2.37
H 1.56 1.45 1.25
H 2.41 0.40 2.40
H 0.31 -0.98 2.68
H -1.68 -1.47 -1.00
H 0.67 -2.02 -1.40
H 1.89 -0.26 0.86
H 1.01 -0.25 -1.82
H -0.72 1.37 -1.74
H -1.93 1.03 -0.48

Bond lengths, start to saddle to product (Å; atoms in order): S3–C4 1.82, 2.37, 3.99; C5–H13 1.09, 1.43, 2.95; C1–H13 3.58, 1.32, 1.09


C=CC/C=C\SC=O → C=C/C=C/C=S.C=O (loss of formaldehyde)

16
reactant, positions in Å
C -0.81 0.30 2.72
C -0.15 0.94 1.75
C -0.20 0.56 0.30
C 1.14 0.14 -0.21
C 1.39 -0.87 -1.04
S 0.17 -1.92 -1.75
C -0.83 -0.78 -2.67
O -0.70 0.42 -2.71
H -0.74 0.61 3.75
H -1.44 -0.56 2.49
H 0.47 1.79 2.01
H -0.93 -0.24 0.15
H -0.54 1.41 -0.29
H 1.99 0.72 0.14
H 2.40 -1.10 -1.35
H -1.62 -1.32 -3.20

16
transition state, 50 kcal/mol above the reactant
C -1.39 0.81 2.14
C -0.22 0.85 1.49
C 0.15 -0.13 0.49
C 1.49 -0.32 0.09
C 1.78 -1.06 -1.04
S 0.57 -1.58 -2.09
C -0.95 -0.06 -1.89
O -0.99 0.70 -2.83
H -1.65 1.55 2.88
H -2.11 0.02 1.95
H 0.49 1.65 1.69
H -0.51 -0.99 0.38
H -0.38 0.29 -0.85
H 2.28 0.24 0.58
H 2.80 -1.19 -1.35
H -1.80 -0.68 -1.56

16
product, 24 kcal/mol relative to the reactant
C -1.20 0.53 2.51
C 0.00 0.53 1.91
C 0.29 -0.29 0.76
C 1.50 -0.31 0.14
C 1.80 -1.12 -1.02
S 0.75 -1.99 -1.92
C -1.41 0.57 -2.42
O -1.47 1.12 -3.49
H -1.40 1.15 3.37
H -2.00 -0.10 2.15
H 0.79 1.16 2.29
H -0.49 -0.93 0.38
H -0.70 0.90 -1.63
H 2.30 0.30 0.53
H 2.85 -1.14 -1.30
H -2.06 -0.28 -2.16

Changing bonds at start, saddle and product (Å; atoms numbered as listed): C3–H13 1.09, 1.50, 2.85; S6–C7 1.77, 2.16, 3.39; C7–H13 3.24, 1.24, 1.10